Isomers, calculated energies in kcal/mol (gas phase, electronic energies; best shapes found; machine-learned potential, ±0.5 kcal/mol)

isomer,energy
CC(=O)C(Br)CO,0.0
OC/C=C(\Br)CO,20.1
OC[C@H](Br)[C@H]1CO1,28.3

---

isomer,energy
CC#CC1([SiH3])C[SiH2]CC1=O,0.0
C/C=C1/[SiH2]C12C[SiH2]CC2=O,0.8
CC=C=C([SiH3])C[SiH2]C=C=O,8.7
C=[SiH]CC(=O)C([SiH3])=C=CC,27.8
C=C=C1[C@@]2(O)C[SiH2]C[C@@]12[SiH3],28.7

---

isomer,energy
CC(=O)CC(O)Br,0.0
CC(=O)C(Br)CO,5.2
C/C(O)=C(\Br)CO,16.6
C=C(O)C(Br)CO,18.3
C[C@]1(O)OC[C@H]1Br,19.0
C[C@]1(O)OC[C@@H]1Br,19.5

---

isomer,energy
COCC1C=CC2=C1CC=C2,0.0
COCC1=CC=C2C=CCC21,1.4
COC[C@H]1C=CC2=CC=C[C@@H]21,2.6
COCC1=CC=C2CC=CC21,5.5
C1=C[C@@H]2C=C[C@@H]3COC[C@@H]1[C@@H]23,26.5
COC[C@H]1[C@H]2C=C3C=C[C@H]2[C@@H]31,72.5

---

isomer,energy
C=C=C=C(F)Cl,0.0
FC12CC1=C2Cl,26.2
FC1=C2CC12Cl,29.2
FC1(Cl)C2=C1C2,51.0

---

isomer,energy
CC1B(C#N)CCC=C1F,0.0
C=C/C=C(/F)C(C)BC#N,24.8
CC1[B-]2(C#[NH+])CC=CC12F,40.9